Calculated relative energies of isomers, eV (gas phase, electronic energies; best shapes found; machine-learned potential, ±0.02 eV)

C=C(N=N)C(N)F  0.00
NC(F)C1=NNC1  0.29
C=C1NNNC1F  0.58

C=C1N=COC1(C)C  0.00
C=C(C)/C(C)=N/C=O  0.31
C=C(C)C(=C)/N=C\O  0.63
C=C(C)C1=NC(O)C1  1.06

CC[C@@H]1C[C@H](C=O)CO1  0.00
CCC1CC(CO)=CO1  0.30
CCC1C=C(CO)CO1  0.47
CC[C@@H]1C[C@]2(CO1)CO2  0.91
CC/C=C\C1(CO)CO1  1.39

COCO/N=C/C(C)=O  0.00
C=C(O)/C=N/OCOC  0.34
COCON=C=C(C)O  1.22
C=C1OC1NOCOC  1.88